Computed activation energies (gas phase, no zero-point energy; ±3 kJ/mol)

C=C(CC)[C@H](C)[C@](C)(N)O

| product | barrier (kJ/mol) |
|---|---|
| C=C(CC)C(C)C(C)=O.N | 174 |
| C=C(CC)CC.CC(=N)O | 383 |